Calculated reactions (gas phase, electronic energies; closed-shell steps only; from a machine-learned potential)

C=C(CC#N)C(C)(C)CC

| product | barrier (kJ/mol) |
|---|---|
| C=C.CC(C)=C(C)CC#N | 241 ± 3 |
| CC1(C)CCC1(C)CC#N | 298 ± 9 |
| C[C@@H]1C[C@H](CC#N)C1(C)C | 352 ± 9 |
| C#CC(C)(C)CC.C=C=N | 354 ± 3 |
| C=C1CC(=N)C(C)C1(C)C | 393 ± 3 |